[R]C(=O)C[SiH3] ([1,3] hydrogen shift): calculated barriers against R (gas phase, electronic energies; closed-shell steps only; lowest routes found; ±0.4 kcal/mol)

R = silyl: O=C([SiH3])C[SiH3] → O/C([SiH3])=C\[SiH3]

barrier, kcal/mol
CN(C)C(=O)C[SiH3] → CN(C)/C(O)=C/[SiH3]: 55.9
O=C([SiH3])C[SiH3] → O/C([SiH3])=C\[SiH3]: 58.7
C=CCC(=O)C[SiH3] → C=CC/C(O)=C/[SiH3]: 61.9
O=CC[SiH3] → O/C=C\[SiH3]: 62.0
NC(=O)C(=O)C[SiH3] → NC(=O)/C(O)=C/[SiH3]: 65.6
O=C(O)C[SiH3] → OC(O)=C[SiH3]: 67.5